Computed reactions and their energies (electronic energies, gas phase; products apart; closed-shell steps only)

reaction, reaction energy (eV)
C[C@H]1C[C@@H]2[C@@H](C)[C@]12C >> C=C1[C@@H](C)CC[C@H]1C  -1.13 ± 0.01
C/N=C1\OC(P)N1C >> C/N=C([O-])/[N+](C)=C\P  -0.17 ± 0.02
C/N=C1\OC(P)N1C >> CN=C=NC.O=CP  0.59 ± 0.03
C/N=C1\OC(P)N1C >> C/N=C(/NC)OC=P  -0.09 ± 0.02
CCC1N=CC/C1=C/Br >> Br/C=C1\C=NCC1.C=C  1.18 ± 0.03
CCC1N=CC/C1=C/Br >> BrCC1=CN=CC1.C=C  1.04 ± 0.03
CCC1N=CC/C1=C/Br >> CC[C-]1[NH+]=CC/C1=C/Br  1.32 ± 0.03
CCC1N=CC/C1=C/Br >> C[C@H]1[C@@H]2N=CC[C@]12CBr  0.22 ± 0.03
OC(O)C1C=C(Br)OC1 >> O.O=CC1C=C(Br)OC1  0.52 ± 0.03
OC(O)C1C=C(Br)OC1 >> O[C@H]1O[C@@]2(Br)C[C@@H]1CO2  -0.32 ± 0.03
OC(O)C1C=C(Br)OC1 >> BrC1=CCCO1.O=CO  0.13 ± 0.03
C/N=C(\Cl)C(C)C >> CNC(Cl)=C(C)C  0.42 ± 0.02
C=C=C(C=C)C/C=C/P(C)C >> C=CC1=C(C)C1/C=C/P(C)C  0.47 ± 0.03
C=C=C(C=C)C/C=C/P(C)C >> C=C=C=CC.C=C=CP(C)C  1.89 ± 0.03